Computed reactions, easiest found (electronic energies, gas phase; reactants and products apart; closed-shell steps only; machine-learned potential)

Reactions of C[SiH2]CBr.FC1(F)ONP1
1. C[SiH](CBr)NOC(F)(F)P; energy change -37.8 ± 0.7 kcal/mol, Ea = 22.9 ± 0.7 kcal/mol

---

Reactions of C[C@H]1SCC(=O)C[C@@H]1N
1. C=C(O)CSC(C)C=N; energy change 26.2 ± 0.6 kcal/mol, Ea = 45.8 ± 0.7 kcal/mol
2. C=C(O)CS/C(C)=C/N; energy change 25.3 ± 0.6 kcal/mol, Ea = 61.6 ± 0.6 kcal/mol
3. C=C(O)CC(N)C(C)=S; energy change 24.7 ± 0.7 kcal/mol, Ea = 64.1 ± 0.6 kcal/mol
4. C=C1CS[C@H](C)[C@@H](N)O1; energy change 15.4 ± 0.6 kcal/mol, Ea = 65.7 ± 0.7 kcal/mol
5. CC1=CCC(=O)CS1.N; energy change 12.9 ± 0.6 kcal/mol, Ea = 67.7 ± 0.6 kcal/mol
6. C/C=C(\N)CC(=O)CS; energy change 13.7 ± 0.6 kcal/mol, Ea = 79.4 ± 2.1 kcal/mol
7. N[C@H]1C[C@@]2(O)CS[C@@H]1C2; energy change 1.1 ± 0.6 kcal/mol, Ea = 82.0 ± 0.6 kcal/mol
8. C[C@H]1SC[C@@]2(O)C[C@@H]1N2; energy change 15.5 ± 0.6 kcal/mol, Ea = 88.7 ± 0.6 kcal/mol

---

Reactions of C#CCC(=C)Cl.CC(=N)C(O)P
1. C#C/C=C(\Cl)C[C@](C)(N)[C@H](O)P; energy change -16.6 ± 0.8 kcal/mol, Ea = 33.6 ± 0.9 kcal/mol

---

Reactions of CC(=O)P(O)O.C[C@@H]1C[C@@H](Br)C1
1. C[C@H]1C[C@H](Br)[C@@H]1[C@@](C)(O)P(O)O; energy change -13.3 ± 0.8 kcal/mol, Ea = 73.4 ± 0.9 kcal/mol

---

Reactions of C=C1CC1(O)P.N#CN1NC(=O)S1
1. N=C(CC1=CC1(O)P)N1NC(=O)S1; energy change -23.0 ± 0.9 kcal/mol, Ea = 33.6 ± 0.9 kcal/mol
2. O=C1NN(/C=N/CC2=CC2(O)P)S1; energy change -9.1 ± 0.9 kcal/mol, Ea = 44.6 ± 0.9 kcal/mol

---

Reactions of Nc1n[nH]cc1O.O=CC=C=CCl
1. Nc1c(O)c[nH+]n1C(=C\Cl)/C=C/[O-]; energy change 0.7 ± 0.9 kcal/mol, Ea = 15.0 ± 0.9 kcal/mol
2. Nc1n[nH]cc1OC(/C=C\O)=C/Cl; energy change -28.6 ± 0.9 kcal/mol, Ea = 15.2 ± 0.9 kcal/mol
3. NC1=C(O)C(C(/C=C/[O-])=C/Cl)[NH+]=N1; energy change 17.9 ± 2.2 kcal/mol, Ea = 22.1 ± 0.9 kcal/mol
4. NC1=NN=CC1(O)/C(=C\C=O)CCl; energy change -20.4 ± 0.9 kcal/mol, Ea = 40.4 ± 0.9 kcal/mol
5. NC1=NNC(OCC=C=CCl)C1=O; energy change 3.8 ± 0.9 kcal/mol, Ea = 44.1 ± 0.9 kcal/mol